Calculated reactions (gas phase, electronic energies; relative to separate molecules; closed-shell steps only)

Reactant: C=CC=C.[SiH3]Cl
Product: C/C=C\C[SiH2]Cl
Barrier: 29 ± 1 kcal/mol

Reactant: C=CC=C.[SiH3]Cl
Product: C=CCC[SiH2]Cl
Barrier: 46 ± 1 kcal/mol

Reactant: C=CC=C.[SiH3]Cl
Product: C=CC(Cl)C[SiH3]
Barrier: 47 ± 1 kcal/mol

Reactant: C=CC=C.[SiH3]Cl
Product: C/C=C/C[SiH2]Cl
Barrier: 50 ± 1 kcal/mol

Reactant: C=CC=C.[SiH3]Cl
Product: C=CC(C)[SiH2]Cl
Barrier: 50 ± 1 kcal/mol

---

Reactant: CC(C)=C=S
Product: CC1=C(C)S1
Barrier: 58 ± 1 kcal/mol

Reactant: CC(C)=C=S
Product: C=C(C)C=S
Barrier: 66 ± 1 kcal/mol

Reactant: CC(C)=C=S
Product: CC1=C(S)C1
Barrier: 78 ± 1 kcal/mol

Reactant: CC(C)=C=S
Product: CC#CSC
Barrier: 81 ± 1 kcal/mol

---

Reactant: C=P.OCC[SiH2]Cl
Product: CPOCC[SiH2]Cl
Barrier: 28 ± 1 kcal/mol

Reactant: C=P.OCC[SiH2]Cl
Product: OCC[SiH2]CPCl
Barrier: 35 ± 1 kcal/mol

Reactant: C=P.OCC[SiH2]Cl
Product: PCOCC[SiH2]Cl
Barrier: 38 ± 1 kcal/mol

Reactant: C=P.OCC[SiH2]Cl
Product: OCCPC[SiH2]Cl
Barrier: 45 ± 1 kcal/mol

Reactant: C=P.OCC[SiH2]Cl
Product: OPCCC[SiH2]Cl
Barrier: 53 ± 2 kcal/mol